Lowest calculated barriers found (electronic energies, gas phase; products apart; ±0.6 kcal/mol)

product, barrier, reaction energy (kcal/mol)

# OCCN1C=CCC1
C1CC2OCCN2C1	47.3	-9.1
[O-]CC[N+]1=CCCC1	52.5	40.1
OCC[N+]1=CCC[CH-]1	61.5	30.2
C=CN1C=CCC1.O	74.0	7.8
C=O.CN1C=CCC1	100.3	21.7